Addition, calculated barrier and reaction energy (electronic energies, gas phase; relative to separate molecules; from a machine-learned potential, ±0.8 kcal/mol)

barrier, reaction energy in kcal/mol
C=C=NC(=C)F.CC(=N)CC=O>>C=C=NC(C)(F)N/C(C)=C/C=O  31.4  -30.8
CC(S)/C=C\F.N=C=CN=O>>C[C@@H](S)[C@@H](CF)[C@H](C#N)N=O  26.5  -40.3
CNCOC=S.OCC1C=NC1>>CNCOCS[C@@H]1N=C[C@H]1CO  35.8  -6.8
C=C=c1[nH]nnc1=C.CPC=C=O>>C=Cc1[nH]nnc1CC(=C=O)PC  24.6  -60.5
CCC1NC1=O.ClC1=NC1Cl>>CC[C@@H]1N=C1O[C@]1(Cl)N[C@H]1Cl  24.3  -10.6
OCCOCS.S=C/N=C1\CN1>>S/C=N\C1(OCCOCS)CN1  9.7  -22.5